Lowest calculated barriers found (gas phase, electronic energies; reactants and products apart; closed-shell steps only)

Reactant: C=[N+](C)[O-].CO/C=C/C#N
Product: CO[C@H]1ON(C)C[C@@H]1C#N
Barrier: 9.2 ± 0.7 kcal/mol
Reaction energy: -31.7 ± 0.7 kcal/mol

Reactant: C/C=C\C#N.c1ccoc1
Product: C[C@H]1C=C=N[C@@H]2C=CO[C@H]12
Barrier: 41.2 ± 0.7 kcal/mol
Reaction energy: 30.3 ± 0.7 kcal/mol

Reactant: C/C=C\C#N.c1ccoc1
Product: C[C@H]1C=C=N[C@@H]2OC=C[C@H]12
Barrier: 50.9 ± 0.7 kcal/mol
Reaction energy: 32.2 ± 0.7 kcal/mol

Reactant: C/C=C\C#N.c1ccoc1
Product: C[C@H]1C=C=N[C@H]2OC=C[C@@H]12
Barrier: 51.8 ± 0.7 kcal/mol
Reaction energy: 31.8 ± 0.7 kcal/mol

Reactant: C/C=C\C#N.c1ccoc1
Product: CC(C=C=N)c1ccco1
Barrier: 60.6 ± 0.7 kcal/mol
Reaction energy: 1.9 ± 0.7 kcal/mol

Reactant: C/C=C\C#N.c1ccoc1
Product: CC=C=C=NC1C=COC1
Barrier: 61.3 ± 0.7 kcal/mol
Reaction energy: 38.9 ± 0.7 kcal/mol

Reactant: O=C(O)CC(c1ccccc1)c1cccs1
Product: O=C(O)/C=C\c1ccccc1.c1ccsc1
Barrier: 79.4 ± 2.3 kcal/mol
Reaction energy: 25.7 ± 1.1 kcal/mol

Reactant: Cc1[c-][nH+][nH]c1O
Product: CC(=C=N)C(=N)O
Barrier: 11.3 ± 0.5 kcal/mol
Reaction energy: -34.6 ± 0.5 kcal/mol

Reactant: Cc1[c-][nH+][nH]c1O
Product: Cc1cn[nH]c1O
Barrier: 34.5 ± 0.5 kcal/mol
Reaction energy: -46.6 ± 0.5 kcal/mol

Reactant: Cc1[c-][nH+][nH]c1O
Product: CC1=[C-][NH+]=NC1O
Barrier: 48.7 ± 0.5 kcal/mol
Reaction energy: 32.6 ± 0.5 kcal/mol

Reactant: Cc1[c-][nH+][nH]c1O
Product: CC1=[C-]N[NH2+]C1=O
Barrier: 59.5 ± 0.5 kcal/mol
Reaction energy: 21.6 ± 0.5 kcal/mol

Reactant: COC/C=C\C#N.O
Product: COCC(O)CC#N
Barrier: 48.5 ± 0.6 kcal/mol
Reaction energy: -16.2 ± 0.6 kcal/mol

Reactant: COC/C=C\C#N.O
Product: COC/C=C\C(=N)O
Barrier: 58.1 ± 0.6 kcal/mol
Reaction energy: -8.4 ± 0.6 kcal/mol

Reactant: COC/C=C\C#N.O
Product: COCCC(O)C#N
Barrier: 62.5 ± 0.6 kcal/mol
Reaction energy: -11.0 ± 0.6 kcal/mol

Reactant: C#N.CS(=O)/C=C/C#N
Product: CS[C@H]1[C@H](C#N)N1C=O
Barrier: 45.8 ± 0.6 kcal/mol
Reaction energy: -19.0 ± 0.6 kcal/mol

Reactant: C#N.CS(=O)/C=C/C#N
Product: CS(=O)C1C=C=NC=N1
Barrier: 47.2 ± 0.7 kcal/mol
Reaction energy: 32.0 ± 0.7 kcal/mol

Reactant: C#N.CS(=O)/C=C/C#N
Product: [CH2-][S+](/C=C/C#N)OC=N
Barrier: 53.7 ± 0.6 kcal/mol
Reaction energy: 17.1 ± 0.7 kcal/mol

Reactant: C#N.CS(=O)/C=C/C#N
Product: CS(=O)C(C#N)C=C=N
Barrier: 62.7 ± 0.7 kcal/mol
Reaction energy: -1.6 ± 0.6 kcal/mol

Reactant: C#N.CS(=O)/C=C/C#N
Product: CS(=O)C(C#N)CC#N
Barrier: 89.8 ± 2.2 kcal/mol
Reaction energy: -25.3 ± 0.6 kcal/mol